CCCS(=O)(=O)Cl with 9 partners: lowest calculated barriers found (gas phase, electronic energies; relative to separate molecules; products apart, ions in contact; closed-shell steps only; from a machine-learned potential, ±0.7 kcal/mol)

- dimethylamine → CCCS(=O)(=O)N(C)C.Cl (barrier 18.8 kcal/mol, reaction energy -8.6 kcal/mol)
- hydrogen fluoride → CCCS(=O)(O)(F)Cl (barrier 33.2 kcal/mol, reaction energy 28.2 kcal/mol)
- ethanol → CCCS(=O)(=O)OCC.Cl (barrier 35.6 kcal/mol, reaction energy -9.6 kcal/mol)
- phosphaethene → CCC=S(=O)(Cl)OPC (barrier 37.6 kcal/mol, reaction energy 11.1 kcal/mol)
- formonitrile oxide → CCCS(=O)(=O)O/N=C\Cl (barrier 42.4 kcal/mol, reaction energy -28.3 kcal/mol)
- vinyl alcohol → C=COS(=O)(O)(Cl)CCC (barrier 44.2 kcal/mol, reaction energy 33.8 kcal/mol)
- imidazole → CCCS(=O)(O)(Cl)n1ccnc1 (barrier 52.6 kcal/mol, reaction energy 42.9 kcal/mol)
- hydrogen cyanide → CCCS(=O)(O)(Cl)C#N (barrier 57.0 kcal/mol, reaction energy 46.7 kcal/mol)
- trimethylamine → CCC=S(=O)([O-])Cl.C[NH+](C)C (barrier 67.7 kcal/mol, reaction energy 19.9 kcal/mol)